Computed reactions, easiest found (gas phase, electronic energies; reactants and products apart; closed-shell steps only)

reaction, barrier, reaction energy (kJ/mol)
CC1(F)CCCC1(F)F>>CC1=CCCC1(F)F.F,250 ± 3,49 ± 3
CC1(F)CCCC1(F)F>>C=C1CCCC1(F)F.F,257 ± 3,75 ± 3
CC1(F)CCCC1(F)F>>CC1(F)CCC=C1F.F,287 ± 3,90 ± 3
CC1(F)CCCC1(F)F>>C[C@H]1[C@@H](F)CCC1(F)F,360 ± 3,5 ± 3
CC1(F)CCCC1(F)F>>C[C@]1(F)CC[C@@H](F)[C@H]1F,423 ± 3,53 ± 3
C=C1CN(C)CC1=S>>C=[N+]1CC(C)=C([S-])C1,213 ± 2,100 ± 2
CCCC1(C=O)CCON1>>C=CC.O/C=C1/CCON1,261 ± 3,139 ± 3
CCCC1(C=O)CCON1>>C=CO.CCCC(=N)C=O,322 ± 3,-32 ± 3
CCCC1(C=O)CCON1>>CCC/C(C=O)=C/CON,332 ± 3,58 ± 3
CCCC1(C=O)CCON1>>CCCC(=C=O)NOCC,432 ± 3,96 ± 3
C=C(C=N)C(=C)CO>>C=C1COC/C1=C\N,244 ± 2,-15 ± 2
C=C(C=N)C(=C)CO>>C=C=C(C)C=N.C=O,245 ± 2,131 ± 2
C=C(C=N)C(=C)CO>>C=C1COC1(C)C=N,313 ± 2,51 ± 2
C=C(C=N)C(=C)CO>>C=CC(=C)C=N.C=O,408 ± 2,92 ± 2
CC(Br)C#CN.S=C=C=C=CS>>CC(Br)C(=C=N)/C(C#CS)=C/S,27 ± 4,-184 ± 4
CC(Br)C#CN.S=C=C=C=CS>>CC(Br)C=C=N.S=C=C=C=CS,88 ± 4,-54 ± 4
CC(Br)C#CN.S=C=C=C=CS>>CC(Br)/C(=C\N)C(=C=C=S)C=S,104 ± 4,-242 ± 4
CC(Br)C#CN.S=C=C=C=CS>>CC(Br)C(=C=N)C(=S)C=C=CS,163 ± 4,-210 ± 4
C#COCC(N)P>>C=C(N)P.C=C=O,144 ± 2,-90 ± 2
C#COCC(N)P>>NC1CO[C]CP1,174 ± 9,-2 ± 2
C#COCC(N)P>>C#COCC=N.P,257 ± 2,100 ± 2
C#COCC(N)P>>C#COP.C=CN,271 ± 2,38 ± 2
C#COCC(N)P>>C=C1NC(P)CO1,311 ± 2,-173 ± 2
CO/C(C)=C(/S)C(C)C>>CO[C@]1(C)S[C@@H]1C(C)C,172 ± 3,-26 ± 3
CO/C(C)=C(/S)C(C)C>>C=C(OC)C(=S)C(C)C.[H][H],235 ± 3,126 ± 3
CO/C(C)=C(/S)C(C)C>>CC(=O)C(C)(S)C(C)C,302 ± 3,-98 ± 3
CO/C(C)=C(/S)C(C)C>>C=C=C(S)C(C)C.CO,326 ± 3,129 ± 3
C/C(C=S)=C/C[C@H](C)[C@@H](O)P>>C/C(C=S)=C/CC(C)C=P.O,231 ± 3,38 ± 3
C/C(C=S)=C/C[C@H](C)[C@@H](O)P>>C/C(C=S)=C/CC(C)C=O.P,235 ± 3,51 ± 3
C/C(C=S)=C/C[C@H](C)[C@@H](O)P>>C/C(=C/S)[C@H]1C[C@]1(C)[C@@H](O)P,243 ± 9,36 ± 3
C/C(C=S)=C/C[C@H](C)[C@@H](O)P>>CC1=CS[C@@H]([C@H](C)[C@@H](O)P)C1,245 ± 3,-67 ± 3
C/C(C=S)=C/C[C@H](C)[C@@H](O)P>>CCC/C=C(/C)C=S.O=CP,390 ± 3,63 ± 3